Reactions found by calculation (gas phase, electronic energies; reactants and products apart; closed-shell steps only; machine-learned potential, ±0.8 kcal/mol)

CC(C)=C=[C:1]=C(S)[NH:2]N → CC(C)=C=[CH:1]/C(S)=[N:2]/N ([1,3] hydrogen shift): broken N2–H3; formed C1–H3; activation energy 43.4 kcal/mol, ΔE = -22.5 kcal/mol

CC(C)=C=C=[C:1]([SH:2])[NH:3]N → CC(C)=C=C=[C:1]=[N:3]N.[SH2:2] (loss of hydrogen sulfide): broken C1–S2, N3–H4; formed S2–H4; activation energy 65.1 kcal/mol, ΔE = +22.9 kcal/mol

C1SCC1C[OH:5].FC1[C:3](=[C:2]=[CH2:1])[O:4]1 → FC([C:3]1=[C:2]([O:5]CC2CSC2)[CH2:1]1)[OH:4] (two become one): broken C3–O4, O5–H6; formed C1–C3, C2–O5, O4–H6; activation energy 35.1 kcal/mol, ΔE = -26.1 kcal/mol

C1SCC1C[OH:3].C=[C:1]=[C:2]1OC1F → C=[CH:1][C@:2]1([O:3]CC2CSC2)O[C@@H]1F (addition): broken O3–H4; formed C1–H4, C2–O3; activation energy 41.2 kcal/mol, ΔE = -47.6 kcal/mol

C1SCC1C[OH:3].FC1OC1=[C:2]=[CH2:1] → FC1O/C1=[C:2](\[CH3:1])[O:3]CC1CSC1 (addition): broken O3–H4; formed C1–H4, C2–O3; activation energy 49.7 kcal/mol, ΔE = -35.5 kcal/mol